Calculated reactions, lowest barriers found (electronic energies, gas phase; reactants and products apart; closed-shell steps only; from a machine-learned potential)

Start: O=C=C1CNC1=C=S

| product | barrier (kcal/mol) | reaction energy (kcal/mol) | kind |
|---|---|---|---|
| C=[NH+]C(=C=S)C#C[O-] | 38 ± 2 | +16 ± 1 | ring opening |
| [O-]C#CC[NH+]=C=C=S | 47 ± 2 | +36 ± 2 | ring opening |

Start: B/C=C/OCCCO

| product | barrier (kcal/mol) | reaction energy (kcal/mol) | kind |
|---|---|---|---|
| BCC=O.C=CCO | 54 ± 1 | +20 ± 1 |  |
| [BH2-]1C2COCCC[O+]12 | 56 ± 1 | +8 ± 1 |  |
| B/C=C/OCC=C.O | 74 ± 1 | +14 ± 1 | loss of water |
| BC[C@H]1OCC[C@@H]1O | 75 ± 1 | -5 ± 1 |  |
| B/C=C/OCC.C=O | 98 ± 1 | +18 ± 1 | loss of formaldehyde |

Start: CO[C@H]1C[C@H]1P.N#C/C=C/CN

| product | barrier (kcal/mol) | reaction energy (kcal/mol) | kind |
|---|---|---|---|
| CO[C@H]1[C@H](C#N)[C@@H](CN)C[C@H]1P | 61 ± 2 | -48 ± 1 |  |
| CO[C@H]1C[C@]1(P)[C@@H](C#N)CCN | 91 ± 1 | -24 ± 1 | addition |

Start: O=C(Br)C1=CNN1

| product | barrier (kcal/mol) | reaction energy (kcal/mol) | kind |
|---|---|---|---|
| N=CC(=N)C(=O)Br | 25 ± 1 | -33 ± 1 | ring opening |
| [O-]/C(Br)=C1/CN=[NH+]1 | 41 ± 1 | +9 ± 1 | [1,2] hydrogen shift |
| O=C(Br)C1C=[NH+][N-]1 | 47 ± 1 | +24 ± 1 | [1,2] hydrogen shift |
| O/C(Br)=C1/C=[NH+][N-]1 | 51 ± 1 | +36 ± 1 | [1,4] hydrogen shift |